Addition: 5 computed examples (gas phase, no zero-point energy; relative to the pair in contact; closed-shell steps only; machine-learned potential)

barrier, reaction energy in kcal/mol
C/C=[O+]/c1ccccc1.O>>C/C=[O+]/C1=CC=CC(O)C1  77.5 ± 0.4  30.5 ± 0.4
C/C=[O+]/c1ccccc1.O>>C/C=[O+]/C1=CC=CCC1O  81.8 ± 0.5  29.0 ± 0.4
C/C=[O+]/c1ccccc1.O>>CC(O)[OH+]c1ccccc1  28.5 ± 0.4  2.6 ± 0.4
C=[N+]([O-])[O-].N#C/C=C\c1ccncc1>>N#CC(C=C1C=C[N-]C=C1)C[N+](=O)[O-]  11.8 ± 1.0  -3.9 ± 1.1
C/C=[O+]/c1ccccc1.O>>CC(O)/[O+]=C1/C=CC=CC1  20.4 ± 0.4  -1.1 ± 0.4